Calculated reactions, lowest barriers found (electronic energies, gas phase; products apart; from a machine-learned potential, ±0.7 kcal/mol)

Reactions of C[C@@H]1C=C=NO[C@H]1CBr

| product | barrier (kcal/mol) | reaction energy (kcal/mol) | kind |
|---|---|---|---|
| C/C=C/C#N.O=CCBr | 3.0 | -62.0 | retro-[4+2] cycloaddition |

Reactions of CC(CN)/C(CC#N)=C(\N)Cl

| product | barrier (kcal/mol) | reaction energy (kcal/mol) | kind |
|---|---|---|---|
| CC(CN)C(=C=N)CC#N.Cl | 39.4 | +25.1 | loss of hydrogen chloride |